Computed reactions, easiest found (gas phase, no zero-point energy; products apart; ±0.7 kcal/mol)

{
  "reactant": "C[C@@H](O)N1CO[C@H]1C=O",
  "reactions_kcal_mol": [
    {
      "product": "C[C@H]1O[C@H](O)[C@@H]2OCN12",
      "barrier": 41.2,
      "reaction_energy": -5.7
    },
    {
      "product": "C/C(O)=N\\CO/C=C\\O",
      "barrier": 55.8,
      "reaction_energy": -14.5
    },
    {
      "product": "CC(O)N1CO/C1=C/O",
      "barrier": 79.7,
      "reaction_energy": 5.2,
      "type": "[1,3] hydrogen shift"
    }
  ]
}

{
  "reactant": "CCSN(C)C(C)(C)OC=S",
  "reactions_kcal_mol": [
    {
      "product": "CCSN(C)C(C)C.O=C=S",
      "barrier": 26.2,
      "reaction_energy": -20.3
    },
    {
      "product": "CC=S.CNC(C)(C)OC=S",
      "barrier": 58.7,
      "reaction_energy": 10.4
    },
    {
      "product": "C=C.CN(S)C(C)(C)OC=S",
      "barrier": 81.2,
      "reaction_energy": 26.5,
      "type": "loss of ethylene"
    }
  ]
}